Calculated start, saddle point and product (electronic energies, gas phase; machine-learned potential, ±0.6 kcal/mol)

CCC(Cl)(C=O)CO → C=O.CC/C(Cl)=C\O (loss of formaldehyde)

Reactant (Å):
C -2.127 0.329 -0.035
C -0.898 -0.570 -0.012
C 0.402 0.105 0.417
Cl 0.255 0.701 2.109
C 0.694 1.351 -0.402
O 1.599 1.415 -1.200
C 1.586 -0.861 0.383
O 1.786 -1.394 -0.904
H -2.289 0.799 0.933
H -3.010 -0.259 -0.275
H -2.045 1.113 -0.787
H -1.057 -1.408 0.668
H -0.714 -0.993 -1.001
H 0.030 2.210 -0.224
H 1.371 -1.692 1.052
H 2.475 -0.343 0.749
H 2.091 -0.665 -1.453

Transition state (Å), 40 kcal/mol above it:
C -2.236 0.141 -0.184
C -0.901 -0.573 -0.004
C 0.156 0.353 0.529
Cl -0.008 0.789 2.211
C 0.847 1.257 -0.264
O 1.110 0.991 -1.498
C 1.809 -0.852 0.382
O 1.971 -1.117 -0.853
H -2.585 0.559 0.759
H -2.991 -0.555 -0.547
H -2.142 0.950 -0.906
H -1.011 -1.414 0.682
H -0.549 -0.970 -0.956
H 1.319 2.126 0.194
H 1.271 -1.564 1.011
H 2.543 -0.240 0.917
H 1.547 -0.043 -1.456

Product (Å), at +24 kcal/mol:
C -2.451 0.230 -0.202
C -1.050 -0.164 0.258
C -0.248 1.005 0.733
Cl -0.879 1.809 2.147
C 0.862 1.516 0.194
O 1.531 1.040 -0.887
C 2.481 -1.898 -0.305
O 1.636 -1.766 -1.160
H -3.004 0.700 0.609
H -3.006 -0.645 -0.533
H -2.396 0.937 -1.029
H -1.120 -0.897 1.065
H -0.521 -0.653 -0.560
H 1.324 2.401 0.605
H 2.953 -2.871 -0.123
H 2.801 -1.051 0.316
H 1.237 0.147 -1.116

Bond lengths, start to saddle to product (Å; atoms in order): C3-C7 1.53, 2.05, 4.12; O8-H17 0.96, 1.30, 1.95; O6-H17 2.15, 1.12, 0.97


C=CCC/N=C(\C)OC → C=CCC(C)(N=C)OC ([3,3] sigmatropic shift)

Reactant (Å):
C -0.838 -1.348 -1.390
C 0.453 -0.841 -0.822
O 1.284 -1.887 -0.607
C 2.562 -1.558 -0.070
N 0.836 0.335 -0.556
C -0.041 1.471 -0.737
C -0.593 1.929 0.617
C -1.579 0.959 1.187
C -1.334 0.156 2.221
H -1.587 -0.568 -1.472
H -1.220 -2.139 -0.746
H -0.655 -1.778 -2.372
H 3.078 -2.504 0.047
H 2.456 -1.055 0.888
H 3.105 -0.902 -0.745
H -0.868 1.285 -1.430
H 0.556 2.279 -1.160
H 0.243 2.053 1.304
H -1.067 2.905 0.484
H -2.545 0.901 0.692
H -0.379 0.181 2.729
H -2.075 -0.542 2.584

Transition state (Å), 40 kcal/mol above it:
C -1.000 -1.232 -1.186
C 0.139 -0.729 -0.330
O 0.901 -1.830 0.026
C 2.205 -1.555 0.509
N 0.838 0.386 -0.639
C 0.147 1.459 -1.018
C -0.691 2.103 0.644
C -1.390 0.946 0.976
C -0.680 -0.229 1.284
H -1.758 -0.467 -1.330
H -1.460 -2.098 -0.716
H -0.606 -1.532 -2.157
H 2.604 -2.514 0.826
H 2.183 -0.866 1.354
H 2.828 -1.120 -0.269
H -0.760 1.374 -1.615
H 0.744 2.333 -1.254
H 0.240 2.307 1.155
H -1.243 2.981 0.333
H -2.421 0.857 0.651
H 0.217 -0.118 1.880
H -1.247 -1.121 1.522

Product (Å), at +14 kcal/mol:
C -1.071 -1.108 -1.135
C 0.108 -0.675 -0.285
O 0.816 -1.881 -0.056
C 1.972 -1.783 0.756
N 1.022 0.261 -0.925
C 0.580 1.141 -1.722
C -1.072 2.338 1.102
C -1.342 1.045 0.919
C -0.334 -0.050 1.057
H -1.724 -0.277 -1.388
H -1.649 -1.848 -0.585
H -0.701 -1.564 -2.051
H 2.499 -2.725 0.643
H 1.711 -1.651 1.808
H 2.613 -0.964 0.433
H -0.468 1.252 -2.004
H 1.287 1.837 -2.160
H -0.078 2.668 1.374
H -1.835 3.094 0.991
H -2.351 0.755 0.650
H 0.550 0.336 1.565
H -0.743 -0.864 1.658

Bond lengths, start to saddle to product (Å; atoms in order): C6-C7 1.53, 1.97, 3.48; C2-C9 3.67, 1.88, 1.54


N=C(C#CBr)NC=O → N#CC#CBr.N=CO

Reactant (Å):
N 0.643 -0.169 1.644
C 0.277 0.184 0.481
C 0.620 1.481 -0.048
C 0.873 2.550 -0.547
Br 1.268 4.143 -1.251
N -0.476 -0.575 -0.438
C -0.951 -1.841 -0.236
O -0.793 -2.496 0.768
H 0.312 -1.110 1.843
H -0.679 -0.143 -1.323
H -1.508 -2.212 -1.107

Transition state (Å), 37 kcal/mol above it:
N 0.611 -0.295 1.697
C 0.422 0.312 0.675
C 0.715 1.566 0.080
C 0.952 2.626 -0.448
Br 1.326 4.208 -1.187
N -0.517 -0.533 -0.570
C -0.916 -1.727 -0.274
O -0.657 -2.284 0.858
H -0.086 -1.564 1.411
H -0.767 -0.176 -1.481
H -1.498 -2.321 -0.976

Product (Å), at +13 kcal/mol:
N 0.747 -0.263 1.965
C 0.903 0.707 1.349
C 1.089 1.855 0.623
C 1.257 2.870 -0.012
Br 1.498 4.359 -0.952
N -0.786 -0.693 -1.002
C -1.137 -1.855 -0.635
O -0.829 -2.370 0.557
H -0.313 -1.715 1.056
H -1.128 -0.516 -1.940
H -1.715 -2.564 -1.222

Bond lengths, start to saddle to product (Å; atoms in order): N1-H9 1.02, 1.48, 2.01; C2-N6 1.41, 1.77, 3.22; O8-H9 2.07, 1.07, 0.97